Computed reactions, easiest found (gas phase, no zero-point energy; relative to separate molecules; ±0.8 kcal/mol)

From CSC(S)CO.N=C1CC12CS2
  CS[C@H](S)CO[C@@]1(N)C[C@@]12CS2   activation energy 38 kcal/mol; ΔE -26 kcal/mol